Isomers by computed energy, kJ/mol (gas phase, no zero-point energy; best shapes found)

C1=NC2=C(CC2)S1 < N#CC1(C=S)CC1 < CCC#CN=C=S < C1#CN=CSCC1 < C=C1CSC2N=C12 < S=CN=C=C1CC1
0, 7 ± 2, 54 ± 2, 153 ± 2, 162 ± 2, 174 ± 2

---

COCNC(O)C(=O)O < COCN(O)CC(=O)O < COCN1CC(O)(O)O1
0, 138 ± 3, 229 ± 3

---

CCCB1OC(C)S1 < C[C@@H]1CBO[C@@H](C)S1 < CC1OBCCCS1 < C=CSCCCBO < C=CCBOC(C)S < BOC(C)SCC=C < CC1=[S+]CCC[BH2-]O1
0, 55 ± 2, 69 ± 2, 113 ± 2, 146 ± 2, 192 ± 2, 210 ± 2

---

O=C=CNCO < C#COCNO < C#CONCO
0, 259 ± 2, 266 ± 2

---

CC(C)(C)C1(C)C=CN=C1 < C=C=N/C=C(/C)C(C)(C)C < CC(C)(C)C1(C)[CH-][N+]#CC1
0, 103 ± 9, 274 ± 9

---

C[C@@H](N)[C@]12CC[C@H](N1)ON2 < C[C@@H](N)[C@@]1(N)CC=CON1 < C/C=C\ONC(=N)C(C)N
0, 26 ± 3, 65 ± 3

---

C/C=C(\N/C(Br)=N/O)[SiH2]C < CC/C(=N/C(Br)=N/O)[SiH2]C < C[SiH2]C1(/N=C(/Br)NO)CC1
0, 9 ± 3, 83 ± 3

---

C=CC[CH+]C[Si](C)(C)C < [CH2+]/C=C/CC[Si](C)(C)C ≈ C[C@@H]1C[C@H]1[CH+][Si](C)(C)C < [CH2+]/C=C\CC[Si](C)(C)C
0, 33 ± 3, 33 ± 3, 44 ± 3

---

CCCC1C=CC=C1Br < C/C=C/[C@@H]1C=CC[C@H]1Br < CC[C@@H]1[C@@H]2C=C[C@@H](Br)[C@@H]21
0, 7 ± 3, 31 ± 3

---

C=CC(=C=S)CC < CCC1=CCC1=S < S=C1CCC12CC2 < CCC1=C[C@@H]2S[C@H]12 < CC[C@@]12C[C@@H]1C2=S < CCC1=CC=C1S
0, 1 ± 2, 28 ± 2, 79 ± 2, 80 ± 2, 173 ± 2